Hydrogen shift, carried by another molecule, calculated barrier and reaction energy (gas phase, no zero-point energy; reactants and products apart; closed-shell steps only; from a machine-learned potential, ±0.5 kcal/mol)

barrier, reaction energy in kcal/mol
CCO.N#CS → CCO.N=C=S: 14, -8
N#CN.c1ccncc1 → N=C=N.c1ccncc1: 21, 3
CC#N.CN(C)C → C=C=N.CN(C)C: 37, 28
CNC.COCC#N → CNC.COC=C=N: 42, 29
C#[N+][O-].N#CC1CCC1 → N#CC1CCC1.[C-]#[N+]O: 47, 15
C#[N+][O-].N#CS → N#CS.[C-]#[N+]O: 52, 15
N.N#CCCO → N.N=C=CCO: 54, 27
C#N.C#[N+][O-] → C#N.[C-]#[N+]O: 57, 15
C=COC.N#CCCl → C=COC.N=C=CCl: 69, 26
CC(C)C#N.CCO → CC(C)=C=N.CCO: 72, 27
N#CCCO.P → N=C=CCO.P: 75, 27
CS.N#CCF → CS.N=C=CF: 76, 30